Easiest reactions found, calculated (gas phase, no zero-point energy; reactants and products apart; closed-shell steps only; machine-learned potential)

CC(=O)OCC#N.c1cc[nH]c1
- CC(=O)OCC(=N)n1cccc1: barrier 2.72 ± 0.04 eV, reaction energy -0.47 ± 0.04 eV

* * *

N#CCCO.[SiH4]
- N#CCCO[SiH3].[H][H]: barrier 1.69 ± 0.02 eV, reaction energy -0.68 ± 0.02 eV
- OCC/C=N/[SiH3]: barrier 2.28 ± 0.02 eV, reaction energy -0.94 ± 0.02 eV
- CCC#N.O[SiH3]: barrier 3.07 ± 0.02 eV, reaction energy -1.75 ± 0.02 eV

* * *

N#CCC1CO1.[SiH4]
- [SiH3]/N=C/CC1CO1: barrier 2.27 ± 0.02 eV, reaction energy -0.84 ± 0.02 eV
- CC(CC#N)O[SiH3]: barrier 2.42 ± 0.02 eV, reaction energy -2.93 ± 0.02 eV
- N#CCCCO[SiH3]: barrier 2.50 ± 0.02 eV, reaction energy -2.84 ± 0.02 eV
- N#C[C@H]([SiH3])[C@@H]1CO1.[H][H]: barrier 3.33 ± 0.02 eV, reaction energy 0.27 ± 0.02 eV

* * *

N#CCC(F)(F)F.[SiH4]
- FC(F)(F)C/C=N/[SiH3]: barrier 2.24 ± 0.02 eV, reaction energy -0.99 ± 0.02 eV
- N=C([SiH3])CC(F)(F)F: barrier 2.88 ± 0.03 eV, reaction energy -0.48 ± 0.02 eV
- N#CC([SiH3])C(F)(F)F.[H][H]: barrier 3.21 ± 0.02 eV, reaction energy 0.27 ± 0.02 eV
- F[SiH3].N#CCC(F)F: barrier 3.65 ± 0.03 eV, reaction energy -1.67 ± 0.02 eV

* * *

N#CCBr.[SiH4]
- [SiH3]/N=C/CBr: barrier 2.15 ± 0.02 eV, reaction energy -1.05 ± 0.02 eV
- N=C([SiH3])CBr: barrier 2.75 ± 0.02 eV, reaction energy -0.53 ± 0.02 eV
- CC#N.[SiH3]Br: barrier 3.03 ± 0.09 eV, reaction energy -1.79 ± 0.02 eV
- N#CC([SiH3])Br.[H][H]: barrier 3.13 ± 0.02 eV, reaction energy 0.21 ± 0.02 eV

* * *

C=C(C)CC#N.[SiH4]
- CC(C[SiH3])CC#N: barrier 2.13 ± 0.02 eV, reaction energy -1.27 ± 0.02 eV
- C=C(C)C/C=N/[SiH3]: barrier 2.22 ± 0.02 eV, reaction energy -0.83 ± 0.02 eV
- CC(C)([SiH3])CC#N: barrier 2.46 ± 0.02 eV, reaction energy -1.21 ± 0.02 eV
- C=C(C)CC(=N)[SiH3]: barrier 2.94 ± 0.02 eV, reaction energy -0.34 ± 0.02 eV
- C/C(=C/[SiH3])CC#N.[H][H]: barrier 3.32 ± 0.02 eV, reaction energy 0.26 ± 0.02 eV